Computed barriers and reaction energies (gas phase, electronic energies; products apart; closed-shell steps only; machine-learned potential, ±3 kJ/mol)

C[SiH2]C(C)(C)[C:1](C)([CH3:2])[OH:3]>>C[SiH2]C(C)(C)[C:1](C)=[CH2:2].[OH2:3]
broken C1–O3, C2–H4; formed O3–H4
barrier 267 kJ/mol, ΔE +55 kJ/mol

C[SiH2][C:1](C)(C)[C:2](C)(C)[OH:3]>>C[C:2](C)=[O:3].C[SiH2][CH:1](C)C
broken C1–C2, O3–H4; formed C1–H4
barrier 349 kJ/mol, ΔE +35 kJ/mol

C[SiH2]C(C)(C)[C:1](C)([CH3:2])[OH:3]>>C[SiH2]C(C)(C)[C:1](C)=[O:3].[CH4:2]
broken C1–C2, O3–H4; formed C2–H4
barrier 353 kJ/mol, ΔE +15 kJ/mol

CC(C)(O)[C:3](C)(C)[SiH2:2][CH3:1]>>CC(C)(O)[CH:3](C)C.[CH2:1]=[SiH2:2]
broken C1–H4, Si2–C3; formed C3–H4
barrier 426 kJ/mol, ΔE +205 kJ/mol